Hydrogen shift, calculated (gas phase, electronic energies; closed-shell steps only; machine-learned potential)

(reaction energy, barrier; kJ/mol)
CC(C)C(Cc1ccc(N)cc1)C(=O)O | CC(C)C(CC1=CCC(=N)C=C1)C(=O)O | +114 ± 4 | 341 ± 4
CN1C[SiH2]OC1=O | C[NH+]1C[SiH-]OC1=O | +207 ± 2 | 283 ± 2
CC(C(=O)O)c1ccc(N)cc1 | CC(C(=O)O)C1=CCC(=N)C=C1 | +113 ± 4 | 338 ± 4
Nc1ccc(CC(S)C(=O)O)cc1 | N=C1C=CC(CC(S)C(=O)O)=CC1 | +107 ± 4 | 338 ± 4
CC#CC1=C(C)C(O)CNN1 | CC#C[C-]1[NH2+]NCC(O)=C1C | +192 ± 3 | 236 ± 3
CCC1NC=C2C=CCN=C21 | CCC1=[NH+]CC2=C1[N-]CC=C2 | +129 ± 9 | 403 ± 9
CN1CCC2=CCC2(C)S1 | C[NH+]1CC=C2[CH-]CC2(C)S1 | +262 ± 3 | 293 ± 3
O=C1CCN(C(F)Cl)C1 | [O-]C1=CC[NH+](C(F)Cl)C1 | +214 ± 3 | 286 ± 3
CC1=NC(=O)CN1C | Cc1[nH]c([O-])c[n+]1C | +52 ± 2 | 296 ± 3
C/C=C1/CN(C)C(=O)N1 | C/C=C1/[CH-]N(C)C(=O)[NH2+]1 | +301 ± 3 | 379 ± 3
CC1=NCNCN1 | CC1=NC[NH2+]C[N-]1 | +145 ± 2 | 244 ± 2
NC[SiH]1POC(O)=C1[SiH3] | NC[Si@@H]1[P-]OC(=[OH+])[C@@H]1[SiH3] | +97 ± 3 | 194 ± 3